Lowest calculated barriers found (electronic energies, gas phase; reactants and products apart)

From CC(=C/O)/C(C)=C\CN
→ C/C(C=O)=C(\C)CCN: Ea = 25.8 ± 0.6 kcal/mol, reaction energy -6.8 ± 0.6 kcal/mol  ([1,5] hydrogen shift)
→ CC(/C=C/N)=C(\C)CO: Ea = 41.0 ± 0.6 kcal/mol, reaction energy 0.1 ± 0.6 kcal/mol  ([1,5] hydrogen shift)
→ C/C(C=O)=C(/C)CCN: Ea = 55.1 ± 0.6 kcal/mol, reaction energy -7.0 ± 0.6 kcal/mol  ([1,5] hydrogen shift)
→ CC1=CCNC1(C)CO: Ea = 61.2 ± 0.6 kcal/mol, reaction energy -11.4 ± 0.6 kcal/mol
→ C.CC(=C=CO)/C=C/N: Ea = 94.9 ± 0.6 kcal/mol, reaction energy 29.2 ± 0.6 kcal/mol  (loss of methane)

* * *

From CNC1=N[C@@H](C)[C@@H]1C
→ C/C=N/C(=C/C)NC: Ea = 34.1 ± 0.6 kcal/mol, reaction energy 5.1 ± 0.6 kcal/mol  (ring opening)
→ C/C=C/C.CNC#N: Ea = 59.3 ± 2.1 kcal/mol, reaction energy 13.1 ± 0.6 kcal/mol  (retro-[2+2] cycloaddition)
→ CNC1=C(C)C(C)N1: Ea = 88.4 ± 0.6 kcal/mol, reaction energy 14.1 ± 0.6 kcal/mol
→ CCC(C)N=C=NC: Ea = 88.8 ± 0.6 kcal/mol, reaction energy -1.9 ± 0.6 kcal/mol

* * *

From CC1(PN)CC1.CN1C(=O)C1P
→ CN1[C@H](OP(N)C2(C)CC2)[C@@H]1P: Ea = 38.1 ± 0.9 kcal/mol, reaction energy -34.2 ± 0.8 kcal/mol  (addition)